Computed reactions, easiest found (gas phase, electronic energies; products apart, ions in contact; closed-shell steps only; from a machine-learned potential)

From O=C(OCCCO)OC[N+](=O)[O-]
- C=O.O=NOC(=O)OCCCO: activation energy 54.7 ± 0.8 kcal/mol   reaction energy +21.0 ± 0.8 kcal/mol  (loss of formaldehyde)
- O=NOCOC(=O)OCCCO: activation energy 62.8 ± 0.8 kcal/mol   reaction energy -1.9 ± 0.8 kcal/mol  ([1,2] shift of a group)
- O=C(O/C=[N+](\[O-])O)OCCCO: activation energy 67.6 ± 0.8 kcal/mol   reaction energy +18.7 ± 0.8 kcal/mol  ([1,3] hydrogen shift)

From COC(=O)OCOC(C)=O
- C=O.COC(=O)OC(C)=O: activation energy 41.6 ± 0.4 kcal/mol   reaction energy +25.8 ± 0.4 kcal/mol  (loss of formaldehyde)
- C=C=O.COC(=O)OCO: activation energy 73.2 ± 0.4 kcal/mol   reaction energy +33.7 ± 0.4 kcal/mol  (loss of ketene)
- C=C(O)OCOC(=O)OC: activation energy 75.7 ± 0.4 kcal/mol   reaction energy +24.2 ± 0.4 kcal/mol  ([1,3] hydrogen shift)
- C=O.CC(=O)OCOC=O: activation energy 95.0 ± 0.4 kcal/mol   reaction energy +27.5 ± 0.4 kcal/mol  (loss of formaldehyde)

From C=CCCOC(=O)OCF
- C=CC=C.O=C(O)OCF: activation energy 51.5 ± 0.7 kcal/mol   reaction energy +11.9 ± 0.7 kcal/mol  (loss of butadiene)
- C=CCCO[C]O.O=CF: activation energy 101.4 ± 0.7 kcal/mol   reaction energy +53.5 ± 0.7 kcal/mol

From COC(=O)COC(=O)OCC(=O)O
- COC1=COC(O)(OCC(=O)O)O1: activation energy 64.0 ± 0.5 kcal/mol   reaction energy +43.8 ± 0.5 kcal/mol
- COC(=O)COCC(=O)O.O=C=O: activation energy 73.7 ± 0.5 kcal/mol   reaction energy -0.2 ± 0.5 kcal/mol  (loss of carbon dioxide)
- CO/C(O)=C\OC(=O)OCC(=O)O: activation energy 75.5 ± 0.5 kcal/mol   reaction energy +31.1 ± 0.5 kcal/mol  ([1,3] hydrogen shift)
- O=C(O)COC(=O)COC(=O)CO: activation energy 102.6 ± 0.5 kcal/mol   reaction energy +2.7 ± 0.5 kcal/mol
- C=O.O=C(O)COC(=O)OC[C]O: activation energy 107.5 ± 0.5 kcal/mol   reaction energy +85.2 ± 0.5 kcal/mol  (loss of formaldehyde)
- COCOC(=O)OCC(=O)O.[C-]#[O+]: activation energy 119.4 ± 0.6 kcal/mol   reaction energy +20.8 ± 0.5 kcal/mol  (loss of carbon monoxide)

From C=C(C)COC(=O)OCS(C)(=O)=O
- C=C(C)COC(=O)OCS(=C)(=O)O: activation energy 64.2 ± 0.9 kcal/mol   reaction energy +45.6 ± 0.9 kcal/mol  ([1,3] hydrogen shift)

From NC(=O)COC(=O)OCCl
- N=C(O)COC(=O)OCCl: activation energy 49.0 ± 0.7 kcal/mol   reaction energy +12.1 ± 0.7 kcal/mol  ([1,3] hydrogen shift)
- O=C1COC(O)(OCCl)N1: activation energy 58.4 ± 0.7 kcal/mol   reaction energy +10.3 ± 0.7 kcal/mol
- C=O.NC(=O)COC(=O)Cl: activation energy 60.9 ± 0.7 kcal/mol   reaction energy +24.7 ± 0.7 kcal/mol  (loss of formaldehyde)
- NC1=COC(O)(OCCl)O1: activation energy 61.1 ± 0.7 kcal/mol   reaction energy +37.5 ± 0.7 kcal/mol
- N=C1COC(O)(OCCl)O1: activation energy 61.6 ± 0.7 kcal/mol   reaction energy +23.8 ± 0.7 kcal/mol
- N/C(O)=C\OC(=O)OCCl: activation energy 69.3 ± 0.7 kcal/mol   reaction energy +25.7 ± 0.7 kcal/mol  ([1,3] hydrogen shift)
- COC(=O)OCCl.N=C=O: activation energy 112.3 ± 0.7 kcal/mol   reaction energy +16.0 ± 0.7 kcal/mol  (loss of isocyanic acid)

From CSCOC(=O)OCCF
- C=CF.CSCOC(=O)O: activation energy 59.4 ± 0.7 kcal/mol   reaction energy +13.5 ± 0.7 kcal/mol
- C=COC(=O)OCSC.F: activation energy 68.1 ± 0.7 kcal/mol   reaction energy +12.2 ± 0.7 kcal/mol  (loss of hydrogen fluoride)
- C=S.COC(=O)OCCF: activation energy 87.2 ± 0.7 kcal/mol   reaction energy +26.0 ± 0.7 kcal/mol

From CCOC(=O)OCOC(C)=O
- C=O.CCOC(=O)OC(C)=O: activation energy 47.5 ± 0.4 kcal/mol   reaction energy +26.6 ± 0.4 kcal/mol  (loss of formaldehyde)
- C=C.CC(=O)OCOC(=O)O: activation energy 52.5 ± 0.4 kcal/mol   reaction energy +18.4 ± 0.4 kcal/mol  (loss of ethylene)
- C=C=O.CCOC(=O)OCO: activation energy 74.6 ± 0.4 kcal/mol   reaction energy +34.4 ± 0.4 kcal/mol  (loss of ketene)
- CCOC(=O)OC=O.C[C]O: activation energy 101.7 ± 0.4 kcal/mol   reaction energy +76.6 ± 0.4 kcal/mol
- CC(=O)OCO[C]O.CC=O: activation energy 108.4 ± 0.4 kcal/mol   reaction energy +64.7 ± 0.5 kcal/mol  (loss of acetaldehyde)
- C=O.CC(=O)OCOC(C)=O: activation energy 111.9 ± 0.4 kcal/mol   reaction energy +23.8 ± 0.4 kcal/mol  (loss of formaldehyde)

From CC#CCOC(=O)OCCC
- C=C=C(C)OC(=O)OCCC: activation energy 43.8 ± 0.5 kcal/mol   reaction energy +2.2 ± 0.4 kcal/mol  ([3,3] sigmatropic shift)
- C=CC.CC#CCOC(=O)O: activation energy 52.5 ± 0.5 kcal/mol   reaction energy +15.4 ± 0.5 kcal/mol  (loss of propene)
- CC#CC=O.CCCO[C]O: activation energy 95.2 ± 2.0 kcal/mol   reaction energy +65.0 ± 0.4 kcal/mol
- CCCOC1OC=C=C(C)O1: activation energy 98.1 ± 0.5 kcal/mol   reaction energy +45.5 ± 0.4 kcal/mol

From O=C(OCOc1ccccc1)OCB(O)O
- OB1COC(O)(OCOc2ccccc2)O1: activation energy 52.4 ± 1.1 kcal/mol   reaction energy +13.8 ± 1.1 kcal/mol

From COCOC(=O)OC[N+](=O)[O-]
- C=O.COCOC(=O)ON=O: activation energy 53.3 ± 0.8 kcal/mol   reaction energy +20.4 ± 0.8 kcal/mol  (loss of formaldehyde)
- COCOC(=O)OCON=O: activation energy 61.5 ± 0.8 kcal/mol   reaction energy -2.0 ± 0.8 kcal/mol  ([1,2] shift of a group)
- COCOC(=O)O/C=[N+](\[O-])O: activation energy 66.7 ± 0.8 kcal/mol   reaction energy +18.6 ± 0.8 kcal/mol  ([1,3] hydrogen shift)
- COC[O-].O=C1OC[N+](=O)O1: activation energy 87.8 ± 2.2 kcal/mol   reaction energy +73.4 ± 2.1 kcal/mol

From C#CCOC(=O)OCCOC
- C=C=COC(=O)OCCOC: activation energy 44.0 ± 0.5 kcal/mol   reaction energy +1.2 ± 0.4 kcal/mol  ([3,3] sigmatropic shift)
- C#CCOC(=O)O.C=COC: activation energy 52.6 ± 0.4 kcal/mol   reaction energy +10.0 ± 0.4 kcal/mol
- C.C#CCOC(=O)OCC=O: activation energy 91.1 ± 2.0 kcal/mol   reaction energy +0.8 ± 0.5 kcal/mol  (loss of methane)
- COCCOC1OC=C=CO1: activation energy 101.3 ± 0.4 kcal/mol   reaction energy +47.1 ± 0.4 kcal/mol